[1,2] hydrogen shift: 10 computed examples (electronic energies, gas phase; closed-shell steps only)

barrier in kcal/mol
- CC/C(=C\N(C)[SiH3])CN → CCC([C]N(C)[SiH3])CN: 67.0 ± 0.6
- C/C=C(/[C@@H](C)CCl)[C@@H](Cl)N=O → C/C=C(\C(Cl)=[NH+]/[O-])C(C)CCl: 51.0 ± 0.8
- CC(COCN)N=S → C/C(COCN)=[NH+]\[S-]: 41.5 ± 2.1
- CCO/C(C#N)=C1\N=CCO1 → CCO/C(C#N)=C1\N[C]CO1: 80.0 ± 0.8
- CC(/C=N/O)C(C)(C)Br → CC(/C=[NH+]/[O-])C(C)(C)Br: 59.0 ± 0.6
- CC1NOCCC1=S → CC1=C([S-])CCO[NH2+]1: 69.2 ± 0.6
- ClC1C=NNC1 → ClC1[C]NNC1: 77.5 ± 0.4
- FC1CON=CO1 → FC1CON[C]O1: 71.3 ± 0.5
- C=C1NCOC1C=S → C=C1NC[O+]=C1C[S-]: 38.1 ± 0.6
- O=C1CCSC1/N=C(/F)Cl → [O-]C1=C(/[NH+]=C(/F)Cl)SCC1: 77.0 ± 0.7